[1,3] hydrogen shift: 6 computed examples (gas phase, no zero-point energy; closed-shell steps only; ±0.03 eV)

barrier, reaction energy in eV
- C=CC(=O)C(N)CN → C=C=C(O)C(N)CN: 3.28, 1.19
- N=CCC(Br)C/C(F)=C(\N)F → N/C=C/C(Br)C/C(F)=C(\N)F: 3.12, 0.03
- CCC(N)=C=C(C)C → CCC(=N)C=C(C)C: 2.27, -0.75
- C=C(NCl)/C(C)=C/O → CC(=N/Cl)/C(C)=C/O: 2.04, -0.40
- C[C@H]1CO[C@@](C)(N)[C@H](F)C1 → C[C@H]1CO[C@@](C)([NH3+])[C-](F)C1: 3.35, 3.33
- COC1=C(OC)NCC1 → COC1=C([OH+]C)[N-]CC1: 3.37, 2.98